Easiest computed reactions found for COC(=O)OCC#N, by partner (gas phase, electronic energies; reactants and products apart; closed-shell steps only; machine-learned potential, ±0.8 kcal/mol)

vinyl alcohol: COC(=O)OCC(=N)CC=O, barrier 21 kcal/mol, ΔE -19 kcal/mol
phenol: COC(=O)OCC(=N)C1C=CC=CC1=O, barrier 30 kcal/mol, ΔE +8 kcal/mol
furan: COC(=O)OCC1=N[C@@H]2C=C[C@H]1O2, barrier 31 kcal/mol, ΔE +11 kcal/mol
methylamine: CNC(=O)OCC#N.CO, barrier 38 kcal/mol, ΔE -5 kcal/mol
methyl vinyl ether: COCCN=C=COC(=O)OC, barrier 52 kcal/mol, ΔE +13 kcal/mol
phosphine: COC(O)(P)OCC#N, barrier 61 kcal/mol, ΔE +11 kcal/mol